Calculated reactions (gas phase, electronic energies; relative to separate molecules; from a machine-learned potential, ±0.8 kcal/mol)

C[C:1](=N)[S:2](C)=[O:3].C[OH:4]>>C[C:1](=N)[O:4]C.C[S:2][OH:3]
broken C1–S2, O4–H5; formed C1–O4, O3–H5
barrier 30.3 kcal/mol

* * *

CC([NH:1]c1cc(=O)c2ccccc2o1)=[O:2]>>C/C(=[N:1]\c1cc(=O)c2ccccc2o1)[OH:2]
broken N1–H3; formed O2–H3
barrier 42.7 kcal/mol